Calculated reactions, lowest barriers found (gas phase, electronic energies; products apart; closed-shell steps only)

**CC1(O)CPCO1**
→ CC(=O)CPCO: barrier 42.2 ± 0.5 kcal/mol; energy change 6.4 ± 0.5 kcal/mol
→ C=PCC(C)(O)O: barrier 60.8 ± 0.5 kcal/mol; energy change 9.1 ± 0.5 kcal/mol
→ C=C1CPCO1.O: barrier 64.6 ± 0.5 kcal/mol; energy change 20.7 ± 0.5 kcal/mol  (loss of water)
→ CC1=CPCO1.O: barrier 64.8 ± 0.5 kcal/mol; energy change 16.0 ± 0.5 kcal/mol  (loss of water)
→ CPCOC(C)=O: barrier 72.5 ± 0.5 kcal/mol; energy change -5.2 ± 0.5 kcal/mol
→ C/C(O)=C/PCO: barrier 76.0 ± 0.5 kcal/mol; energy change 14.0 ± 0.5 kcal/mol
→ C.O=C1CPCO1: barrier 90.2 ± 0.5 kcal/mol; energy change 1.3 ± 0.5 kcal/mol  (loss of methane)


**FC#CN=C1CCC1**
→ FC=C=NC1=CCC1: barrier 42.1 ± 0.6 kcal/mol; energy change -13.4 ± 0.6 kcal/mol  ([1,5] hydrogen shift)
→ C=C.C=C=NC#CF: barrier 59.0 ± 0.6 kcal/mol; energy change 35.7 ± 0.6 kcal/mol  (retro-[2+2] cycloaddition)
→ FC=C=N[C@]12C[C@H]1C2: barrier 74.4 ± 0.6 kcal/mol; energy change 6.5 ± 0.6 kcal/mol


**PCOC1OCCCO1**
→ C=P.O=COCCCO: barrier 48.3 ± 0.6 kcal/mol; energy change 5.9 ± 0.6 kcal/mol
→ C=P.OC1OCCCO1: barrier 55.2 ± 0.6 kcal/mol; energy change 11.8 ± 0.6 kcal/mol
→ CPOCCCOC=O: barrier 62.0 ± 0.6 kcal/mol; energy change -27.4 ± 0.6 kcal/mol
→ C=[PH2]OC1OCCCO1: barrier 65.3 ± 0.7 kcal/mol; energy change 6.8 ± 0.6 kcal/mol  ([1,2] shift of a group)
→ O=COCCCOCP: barrier 74.5 ± 0.6 kcal/mol; energy change -6.0 ± 0.6 kcal/mol
→ C=CCOC(O)OCP: barrier 82.0 ± 0.6 kcal/mol; energy change 10.9 ± 0.6 kcal/mol
→ C[C@@H]1CO[C@H](OCP)O1: barrier 92.6 ± 0.6 kcal/mol; energy change -2.8 ± 0.6 kcal/mol


**CC/C(=C/B(C=O)NC)OC**
→ C/C=C(/OC)[C@@H]1B(NC)[C@@H]1O: barrier 55.1 ± 0.8 kcal/mol; energy change 31.6 ± 0.8 kcal/mol
→ CC/C(=C/B1C(O)N1C)OC: barrier 55.6 ± 0.8 kcal/mol; energy change 30.8 ± 0.8 kcal/mol
→ CNB(C=O)[C@@H]1[C@H](C)[C@@H]1OC: barrier 78.0 ± 0.8 kcal/mol; energy change 12.1 ± 0.8 kcal/mol
→ C=O.CC/C=C/B(C=O)NC: barrier 95.7 ± 0.8 kcal/mol; energy change 16.9 ± 0.8 kcal/mol  (loss of formaldehyde)


**CC1=C(N)C(O)(Br)S1**
→ Br.CC1=C(N)C(=O)S1: barrier 21.2 ± 0.6 kcal/mol; energy change 0.6 ± 0.6 kcal/mol  (loss of hydrogen bromide)
→ CC(=S)/C(N)=C(/O)Br: barrier 23.2 ± 0.6 kcal/mol; energy change -5.3 ± 0.6 kcal/mol  (ring opening)


**N[C@@H]1CN(C=O)[C@H](Cl)[C@@H]1SO**
→ N[C@@H]1CN(C=O)[C@H](Cl)C1=S.O: barrier 57.5 ± 0.8 kcal/mol; energy change 1.0 ± 0.8 kcal/mol  (loss of water)
→ C=O.N[C@@H]1CN=C(Cl)[C@@H]1SO: barrier 86.0 ± 0.8 kcal/mol; energy change 32.7 ± 0.8 kcal/mol  (loss of formaldehyde)
→ N[C@@H](C=S)CN(C=O)[C@@H](O)Cl: barrier 86.4 ± 2.2 kcal/mol; energy change 2.2 ± 0.8 kcal/mol
→ C=O.N[C@@H]1C=N[C@H](Cl)[C@@H]1SO: barrier 88.1 ± 0.8 kcal/mol; energy change 40.2 ± 0.8 kcal/mol  (loss of formaldehyde)
→ CN(C=O)[C@H](Cl)[C@@H](C=N)SO: barrier 104.2 ± 0.8 kcal/mol; energy change 12.2 ± 0.8 kcal/mol